[1,2] hydrogen shift, calculated (gas phase, no zero-point energy; closed-shell steps only)

reaction energy in kcal/mol
NC1=C(F)CN1>>NC1=[NH+][CH-]C1F  36 ± 1
CC(N)(NC=N)C1=CON1>>C[C@@](N)(NC=N)[C@@H]1[C]ON1  34 ± 1
CN1C=CNC(CO)=C1>>C[N+]1=CCN=C(CO)[CH-]1  10 ± 1
O=C1C=CCN=C1>>[O-]c1ccc[nH+]c1  -4 ± 1
C=NC/C=C(\C)N=O>>C=[N+]=CC/C(C)=N/[O-]  28 ± 2
NC(F)N=O>>N/C(F)=[NH+]\[O-]  -4 ± 1
S=c1cn[nH]o1>>[S-]C1=C=[NH+]NO1  49 ± 1
CC1=C(CN=O)C1Cl>>CC1=C(/C=[NH+]\[O-])C1Cl  -11 ± 1
Cc1scc(Cl)c1C>>CC1=C(C)C(Cl)[C]S1  60 ± 1
CC(N)(NC=N)C1=CON1>>C[C@@](N)(NC=N)[C@H]1[C]ON1  33 ± 1
ClCCC1=CCO1>>ClCCC1=[O+][CH-]C1  45 ± 1
C1=NCCC2=C1SC2>>C1=[NH+][CH-]C2=C(C1)CS2  23 ± 1